[R]CN=C=O with phosphaethene ([2+2] cycloaddition): computed barriers against R (gas phase, electronic energies; relative to separate molecules; lowest routes found; ±0.6 kcal/mol)

R = fluoromethyl: C=P.O=C=NCCF → O=C1CPN1CCF

barrier, reaction energy (kcal/mol)
R = hydroxymethyl, 25.6, -31.6
R = H, 26.1, -31.3
R = amino, 26.6, -31.0
R = fluoromethyl, 27.2, -32.0
R = methoxymethyl, 27.7, -30.2
R = dimethylamino, 27.8, -30.9